Isomers by computed energy, kcal/mol (electronic energies, gas phase; best shapes found; machine-learned potential)

| isomer | energy |
|---|---|
| CP(C)c1cnc(O)nc1N | 0.0 |
| CP(C)c1c[nH]c(=O)nc1N | 0.7 ± 0.8 |
| CP(C)c1c[nH]c(=O)[nH]c1=N | 2.0 ± 0.8 |
| C[PH](C)=C1C=[NH+]C([O-])=NC1=N | 30.0 ± 0.8 |
| CP(C)C1C=[NH+]C([O-])=NC1=N | 41.4 ± 0.8 |
| CP(C)[C@@]12C=NC(=O)N1[C@H]2N | 48.1 ± 0.8 |

| isomer | energy |
|---|---|
| Nc1nc(=O)[nH]cc1-c1ccccc1 | 0.0 |
| N=c1[nH]c(=O)[nH]cc1-c1ccccc1 | 0.9 ± 1.0 |
| Nc1[nH]c(=O)ncc1-c1ccccc1 | 7.0 ± 1.0 |

| isomer | energy |
|---|---|
| O=C=NC1=NCNC1(O)Br | 0.0 |
| O=C=NC1=NC[NH2+]C1([O-])Br | 9.6 ± 0.7 |
| OC1=NC2=NCNC2(Br)O1 | 11.7 ± 0.7 |

| isomer | energy |
|---|---|
| CCCC(=S)NCC | 0.0 |
| CC/N=C(/C)SCC | 13.0 ± 0.6 |
| C=C(NCC)SCC | 19.8 ± 0.6 |

| isomer | energy |
|---|---|
| C=C(C)C(C=O)CC | 0.0 |
| C/C=C/C(C=O)CC | 1.0 ± 0.3 |
| C=CCC(C=O)CC | 3.1 ± 0.3 |
| CCC(C=O)C1CC1 | 8.4 ± 0.3 |
| CC/C(=C/O)C1CC1 | 14.5 ± 0.3 |

| isomer | energy |
|---|---|
| O=C=NCSC(F)=S | 0.0 |
| O=C1N=CC(F)(S)S1 | 0.5 ± 0.6 |
| C=NC(=O)SC(F)=S | 19.1 ± 0.6 |
| C=NC(=S)OC(F)=S | 29.4 ± 0.6 |